Computed activation energies (gas phase, electronic energies; machine-learned potential, ±0.6 kcal/mol)

CO[N:1](/N=C\[SH:2])[O:3]N>>CO/[N:1]=N/C=[S:2].N[OH:3]
broken N1-O3, S2-H4; formed O3-H4
Ea = 10 kcal/mol

C[O:1][N:2](/N=C\[SH:3])ON>>C[OH:1].NO/[N:2]=N\C=[S:3]
broken O1-N2, S3-H4; formed O1-H4
Ea = 25 kcal/mol

NO[N:3](/N=[CH:4]\S)[O:2][CH3:1]>>NO/[N:3]=N/[CH2:4]S.[CH2:1]=[O:2]
broken C1-H5, O2-N3; formed C4-H5
Ea = 28 kcal/mol

NO[N:3](/N=[CH:4]\S)[O:2][CH3:1]>>NO/[N:3]=N\[CH2:4]S.[CH2:1]=[O:2]
broken C1-H5, O2-N3; formed C4-H5
Ea = 39 kcal/mol